Loss of ammonia, calculated (gas phase, no zero-point energy; products apart; closed-shell steps only; ±2 kJ/mol)

(reaction energy, barrier; kJ/mol)
CC(N)/C(Br)=C\N>>C=C/C(Br)=C\N.N  65  299
CC(N)COCCN>>C=COCC(C)N.N  37  299
N[C@@H]1NCC[C@@H](O)[SiH2]1>>N.OC1CCN=C[SiH2]1  46  268
CCC(N)(O)CN=O>>CCC(=O)CN=O.N  44  172
NCC(CO)CF>>C=C(CO)CF.N  61  285
CC[C@@]1(N)C[C@H](C)C(=N)O1>>CCC1=CC(C)C(=N)O1.N  85  313
C[Si@@H](C#N)[C@@H](Cl)C(N)N>>C[Si@@H](C#N)[C@@H](Cl)C=N.N  62  227
NC1CCC/C1=C\Cl>>Cl/C=C1/C=CCC1.N  44  303
CN(N)CC=O>>C=NCC=O.N  -31  314
CC(C)C(Cl)CCC(N)=O>>CC(C)C(Cl)CC=C=O.N  166  327
N[C@@]12COC[C@H]1CPC2=C=O>>N.O=C=C1PCC2COC=C12  42  321
CCOC/C(=C/S)C(C)N>>C/C=C(/C=S)COCC.N  43  103